Addition: 25 computed examples (electronic energies, gas phase; relative to separate molecules; closed-shell steps only; from a machine-learned potential)

(barrier, reaction energy; kJ/mol)
C=CCC(N)N.CPOC#CO | CPOC(=C=O)C(C)CC(N)N | 74 ± 4 | -246 ± 4
CO/C(F)=C\F.CSC(O)CO | CO[C@@H](F)[C@@H](F)O[C@@H](CO)SC | 263 ± 4 | -129 ± 4
BrC1=NC=NC1.C=C(Cl)CNC | CN/C=C(\Cl)CC1N=C(Br)CN1 | 140 ± 4 | -89 ± 4
C[C@@]12C[C@@H]1C2=N.OC(CCl)N=S | C[C@@]12C[C@@H]1[C@]2(N)S/N=C(\O)CCl | 23 ± 9 | -215 ± 9
CC(O)Cl.S=CC1=NS1 | C[C@@H](Cl)O[C@H](S)C1=NS1 | 144 ± 3 | -57 ± 3
NCC[SiH3].O=Cc1ccco1 | O/C=C1\OC=CC1NCC[SiH3] | 283 ± 3 | 37 ± 3
C/C=C\N(O)S.C=C1CN=C1P | C=C1C=N[C@@]1(P)[C@H](C)CN(O)S | 158 ± 4 | -105 ± 4
CCc1ncoc1C.N#CC1=CC1F | CCC1=C(C)O[C@@H]([C@]2(C#N)C=C2F)N1 | 198 ± 4 | 44 ± 4
FC1=COC2=C1C2.NC1NN1 | N[C@@H]1NN1[C@@H]1O[C@H]2CC2=C1F | 150 ± 3 | -128 ± 3
C1=NCCN1.N#CC(Cl)=C=O | N#C/C(Cl)=C(\O)N1C=NCC1 | 108 ± 3 | -101 ± 3
C=C(Cl)C=C=O.CC1=C(S)PC1 | C[C@@]1(C[C@@H](Cl)C=C=O)CP=C1S | 110 ± 4 | -104 ± 4
C=CSC1CO1.N=C=C(O)Br | N=C(CCSC1CO1)C(=O)Br | 70 ± 3 | -254 ± 3
C[C@@H]1C=N[C@H]1Cl.OC#CCPO | C[C@H]1[C@H](Cl)N[C@H]1C(=C=O)CPO | 4 ± 4 | -226 ± 4
COC1C=C1C.O=C/C=C/CF | C=C1[C@@H]([C@H](O)/C=C/CF)[C@H]1OC | 129 ± 4 | -78 ± 4
C=CCP(C)N.CC1=C(O)C1F | CC1=C(O[C@@H](C)CP(C)N)[C@@H]1F | 176 ± 4 | -81 ± 4
CC(O)Cl.S=CC1=NS1 | C[C@@H](Cl)O[C@@]1(C=S)NS1 | 187 ± 3 | -98 ± 3
C#CPC.N=C/C(Cl)=C/O | CP/C=C/C(Cl)(C=N)C=O | 131 ± 3 | -136 ± 3
CN/C=N/N.NC#CCCBr | CNC(NN)C(=C=N)CCBr | 66 ± 3 | -85 ± 3
C=CSC1CO1.N=C=C(O)Br | C[C@@H](S[C@@H]1CO1)C(=N)C(=O)Br | 64 ± 3 | -253 ± 3
C/C(O)=C\Br.C=CNCCF | CC(=O)[C@@H](Br)[C@H](C)NCCF | 75 ± 3 | -140 ± 3
C=CC1=C(C)S1.CNCC1CN1 | CC1=C(CCN(C)CC2CN2)S1 | 163 ± 4 | -59 ± 4
CB1C=CCC1.CCSC#CO | CCSC#COC1CCB(C)C1 | 173 ± 4 | -58 ± 4
CN/C=N/N.NC#CCCBr | CNC(N=N)/C(N)=C/CCBr | 137 ± 3 | -134 ± 3
C/C=C(/O)N=S.N=C1CCBS1 | CC(/N=C1/CCBS1)/C(O)=N\S | 82 ± 9 | -137 ± 9
NCC[SiH3].O=Cc1ccco1 | NCC[SiH2][C@@H]1C=C[C@@H](C=O)O1 | 180 ± 3 | -11 ± 3